Computed barriers for different R in [R]CC#N with isoprene ([4+2] cycloaddition) (gas phase, electronic energies; relative to separate molecules; lowest routes found; from a machine-learned potential, ±3 kJ/mol)

R = formyl: C=CC(=C)C.N#CCC=O → CC1=CCC(CC=O)=NC1

R,barrier / kJ/mol,reaction energy / kJ/mol
bromo,120,-119
formyl,128,-107
aminomethyl,132,-89
methyl,133,-91
H,137,-90